Isomers by computed energy, kcal/mol (gas phase, electronic energies; best shapes found; machine-learned potential, ±0.7 kcal/mol)

O=C(O)CC(=O)OC(F)F  0.0
O=C(C=C(O)O)OC(F)F  6.4
O=C(O)/C=C(\O)OC(F)F  7.8

CCN1C(C)=C[C@H](O)[C@@H]1C  0.0
CC/N=C(C)/C=C(/O)CC  6.6
C/C=C(\O)C/C(C)=N/CC  8.9
CCN1[C@@H](C)[C@H]2O[C@H]2[C@@H]1C  19.4

CCOC(=O)CC(=O)O  0.0
CCOC(=O)C=C(O)O  8.1
CCO/C(O)=C/C(=O)O  8.5

CNCN(C)C(=O)O  0.0
CN(C)N(C)C(=O)O  22.0
CO/C(O)=N/N(C)C  39.0